Calculated reactions, lowest barriers found (gas phase, electronic energies; reactants and products apart; closed-shell steps only; machine-learned potential)

Start: C=C(Br)CCN(C)O

| product | barrier (eV) | reaction energy (eV) |
|---|---|---|
| CN1CCC(C)(Br)O1 | 2.48 ± 0.02 | -0.72 ± 0.02 |
| C=NCCC(=C)Br.O | 2.62 ± 0.02 | -0.92 ± 0.02 |
| C=C(Br)C/C=N/C.O | 2.64 ± 0.02 | -1.00 ± 0.02 |
| C=C(Br)C/C=N\C.O | 2.77 ± 0.02 | -0.86 ± 0.02 |
| Br.C#CCCN(C)O | 2.95 ± 0.02 | 1.40 ± 0.03 |
| C=C(Br)CC.CN=O | 4.65 ± 0.02 | 0.95 ± 0.02 |

Start: C=CC(=C)C.C=NCC(=C)C

| product | barrier (eV) | reaction energy (eV) |
|---|---|---|
| C=NCC1(C)CC=C(C)CC1 | 1.12 ± 0.03 | -1.89 ± 0.03 |

Start: COC(=O)C/N=C\C(F)F

| product | barrier (eV) | reaction energy (eV) |
|---|---|---|
| CO[C@@H]1C=N[C@@H](C(F)F)O1 | 3.03 ± 0.03 | 0.31 ± 0.03 |

Start: C/N=C/C(=O)OC.CC(=O)O

| product | barrier (eV) | reaction energy (eV) |
|---|---|---|
| CNC(OC(C)=O)C(=O)OC | 0.48 ± 0.03 | -0.57 ± 0.03 |
| C=C(O)OC(NC)C(=O)OC | 1.53 ± 0.03 | 0.58 ± 0.03 |
| C/N=C/C(O)(OC)OC(C)=O | 1.56 ± 0.03 | 0.13 ± 0.03 |
| C=C(O)OC(O)(/C=N/C)OC | 1.93 ± 0.03 | 1.22 ± 0.03 |
| C=N[C@@H](O[C@H](C)O)C(=O)OC | 2.25 ± 0.03 | 0.53 ± 0.03 |
| CN=C=C(OC)OC(C)(O)O | 2.62 ± 0.04 | 1.93 ± 0.03 |

Start: CC/C(=C/CC(C)C)OC

| product | barrier (eV) | reaction energy (eV) |
|---|---|---|
| C=CC.C=CC(CC)OC | 2.77 ± 0.02 | 1.18 ± 0.02 |

Start: C/N=C\Oc1ccccc1

| product | barrier (eV) | reaction energy (eV) |
|---|---|---|
| C=N[C@@H]1O[C@H]2C=CC=C[C@@H]21 | 3.81 ± 0.03 | 2.40 ± 0.03 |